Calculated relative energies of isomers, kcal/mol (gas phase, electronic energies; best shapes found; ±0.4 kcal/mol)

C=CC(O)CC(C)=O < C=C1C[C@@H](O)[C@H](C)O1 < C=C(C)OC(C)C=O < C=C(CC=O)OCC < C=CC(O)CC(=C)O
0.0, 0.5, 9.0, 10.7, 11.4

CC(C)(Cl)N=C=O < CC1(Cl)CC(=O)N1 < CC1(Cl)CC(O)=N1 < C=C(O)/N=C(\C)Cl < CC1=NC(O)(Cl)C1
0.0, 7.3, 22.5, 26.2, 28.4